Lowest calculated barriers found (electronic energies, gas phase; reactants and products apart; closed-shell steps only)

From C=C(O)CC(=C)C(=O)NO
  C=C1CC(C)(O)N(O)C1=O   Ea = 44.9 ± 0.7 kcal/mol   energy change -19.4 ± 0.7 kcal/mol
  O=C(NO)[C@@]12CC[C@]1(O)C2   Ea = 60.8 ± 0.7 kcal/mol   energy change 14.2 ± 0.7 kcal/mol
  C=C(O)CC1CN(O)C1=O   Ea = 73.0 ± 0.8 kcal/mol   energy change 8.0 ± 0.7 kcal/mol

From CC(=S)[C@@H](O)[C@H]1C[C@@H]1F
  C/C(S)=C(\O)[C@H]1C[C@@H]1F   Ea = 62.6 ± 0.6 kcal/mol   energy change 2.5 ± 0.6 kcal/mol
  C=C(S)[C@@H](O)[C@H]1C[C@@H]1F   Ea = 62.7 ± 0.6 kcal/mol   energy change 6.9 ± 0.6 kcal/mol
  C/C(S)=C\O.FC1C=C1   Ea = 62.9 ± 0.6 kcal/mol   energy change 47.4 ± 0.6 kcal/mol
  C/C(S)=C/O.FC1=CC1   Ea = 70.0 ± 0.6 kcal/mol   energy change 55.3 ± 0.6 kcal/mol
  CC(=S)/C=C1\CC1F.O   Ea = 79.4 ± 0.6 kcal/mol   energy change 23.3 ± 0.6 kcal/mol
  CC(=S)C(O)C1C=C1.F   Ea = 80.8 ± 0.6 kcal/mol   energy change 36.3 ± 0.6 kcal/mol
  CC(=S)C(O)C1=CC1.F   Ea = 81.0 ± 0.6 kcal/mol   energy change 37.1 ± 0.6 kcal/mol

From CON=C=C=O.NC1=NCC1Cl
  CO/N=C/C(=O)NC1=NCC1Cl   Ea = 31.3 ± 0.9 kcal/mol   energy change -54.5 ± 0.8 kcal/mol
  CON(C=C=O)[C@@]1(N)N=C[C@@H]1Cl   Ea = 39.0 ± 0.8 kcal/mol   energy change -19.3 ± 0.8 kcal/mol

From NC1(N)C2CP1SNO2
  N=C(N)C1CPSNO1   Ea = 30.9 ± 0.7 kcal/mol   energy change -10.1 ± 0.6 kcal/mol
  N=C(N)P(CC=O)SN   Ea = 36.8 ± 2.1 kcal/mol   energy change -43.8 ± 0.6 kcal/mol
  N.N=C1C2CP1SNO2   Ea = 79.8 ± 0.6 kcal/mol   energy change 20.7 ± 0.7 kcal/mol

From C/C(O)=C(\S)C#N
  CC(=O)C(S)=C=N   Ea = 42.4 ± 0.5 kcal/mol   energy change 15.7 ± 0.5 kcal/mol
  CC(O)C(=S)C#N   Ea = 69.4 ± 2.1 kcal/mol   energy change 9.1 ± 0.5 kcal/mol

From C/N=C/NC(C)=N
  CC#N.CNC=N   Ea = 31.8 ± 0.5 kcal/mol   energy change 8.7 ± 0.5 kcal/mol
  C=C(N)N/C=N/C   Ea = 64.1 ± 0.5 kcal/mol   energy change 8.6 ± 0.5 kcal/mol

From CC[C@@]1(C)OCC[C@@H](Cl)S1
  CCC1(C)OCC=CS1.Cl   Ea = 45.2 ± 0.7 kcal/mol   energy change 15.7 ± 0.7 kcal/mol
  C/C=C(\C)OCCC(S)Cl   Ea = 51.2 ± 0.7 kcal/mol   energy change 18.1 ± 0.7 kcal/mol
  C=C(CC)OCCC(S)Cl   Ea = 58.3 ± 0.8 kcal/mol   energy change 18.2 ± 0.7 kcal/mol
  C=C(CC)SC(Cl)CCO   Ea = 72.2 ± 0.7 kcal/mol   energy change 15.4 ± 0.7 kcal/mol
  C/C=C(/C)SC(Cl)CCO   Ea = 74.6 ± 0.7 kcal/mol   energy change 12.9 ± 0.7 kcal/mol
  CC[C@@]1(C)OC[C@H](CCl)S1   Ea = 96.2 ± 0.7 kcal/mol   energy change -1.7 ± 0.7 kcal/mol

From C[C@@]1(OCCl)OCC[C@H]1N
  C=C1OCCC1N.C=O.Cl   Ea = 42.9 ± 0.7 kcal/mol   energy change 37.0 ± 0.7 kcal/mol
  CC1(OCCl)C=CCO1.N   Ea = 75.3 ± 0.7 kcal/mol   energy change 16.9 ± 0.7 kcal/mol
  C=C[C@@H](N)[C@@](C)(O)OCCl   Ea = 87.6 ± 0.7 kcal/mol   energy change 10.2 ± 0.7 kcal/mol
  CCOC(C)(C=N)OCCl   Ea = 109.6 ± 0.7 kcal/mol   energy change 16.3 ± 0.7 kcal/mol